Lowest calculated barriers found (gas phase, electronic energies; products apart)

From CCOCC(CO)C(C)=O
- C=O.CCOC/C=C(/C)O: barrier 170 ± 2 kJ/mol, reaction energy 119 ± 2 kJ/mol  (loss of formaldehyde)
- CCOC/C(CO)=C(\C)O: barrier 252 ± 2 kJ/mol, reaction energy 45 ± 2 kJ/mol
- C=CC(C)=O.C=O.CCO: barrier 254 ± 2 kJ/mol, reaction energy 157 ± 2 kJ/mol
- C=C(O)C(CO)COCC: barrier 293 ± 2 kJ/mol, reaction energy 50 ± 2 kJ/mol  ([1,3] hydrogen shift)
- C=C.CC(=O)C(CO)CO: barrier 310 ± 2 kJ/mol, reaction energy 69 ± 2 kJ/mol  (loss of ethylene)
- C=O.CCOCCC(C)=O: barrier 399 ± 2 kJ/mol, reaction energy 88 ± 2 kJ/mol  (loss of formaldehyde)

From N=C[C@@H]1OC[C@H]1C=O
- C=CC=O.N=CC=O: barrier 189 ± 9 kJ/mol, reaction energy 14 ± 2 kJ/mol  (retro-[2+2] cycloaddition)
- C=O.N=C/C=C/C=O: barrier 258 ± 2 kJ/mol, reaction energy 25 ± 2 kJ/mol  (retro-[2+2] cycloaddition)
- N=CC1OC/C1=C\O: barrier 302 ± 2 kJ/mol, reaction energy 42 ± 2 kJ/mol  ([1,3] hydrogen shift)
- N=C=COC/C=C/O: barrier 326 ± 2 kJ/mol, reaction energy 79 ± 2 kJ/mol
- C=C(C=O)C(O)C=N: barrier 332 ± 2 kJ/mol, reaction energy -75 ± 2 kJ/mol